Isomers by computed energy, kcal/mol (gas phase, no zero-point energy; best shapes found)

C=C1NC=C(N)C1=O < CC1=NC=C(N)C1=O < C=C1N=CC(N)=C1O < NC1=CN2CC2C1=O < C=C1[N-]CC(=[NH2+])C1=O
0, 4 ± 1, 9 ± 1, 16 ± 1, 40 ± 2